Calculated reactions, lowest barriers found (electronic energies, gas phase; relative to the pair in contact; products in contact; closed-shell steps only; ±0.5 kcal/mol)

reaction, barrier, reaction energy (kcal/mol)
NCS.[Br-]>>[Br-].[NH3+]C[S-]  32  0
C[Si](C)(C)CS.[C-]#N>>C#N.C[Si](C)(C)C[S-]  2  -6
OCCS.[Br-]>>OCCBr.[SH-]  30  18
OCCS.[Br-]>>O.[S-]CCBr  41  11
OCCS.[Br-]>>Br.C=CO.[SH-]  51  29
OCCS.[Br-]>>SCCBr.[OH-]  52  48
CC(=O)NCS.[NH4+]>>CC(=O)[NH2+]CS.N  20  18
C[S-].FCCS>>CS.FCC[S-]  1  0
C[S-].FCCS>>C=CF.CS.[SH-]  43  11
CC#[O+].N#CCCN=[N+]=[N-]>>CC(=O)NN=[N+]=CCC#N  59  -7